Lowest calculated barriers found (electronic energies, gas phase; products apart; closed-shell steps only)

C[C@]12CO[Si@](C)([SiH3])C1=NOO2

| product | reaction energy (kcal/mol) | barrier (kcal/mol) | kind |
|---|---|---|---|
| CC(=O)CO[Si](C)([SiH3])C#[N+][O-] | -44.2 ± 0.8 | 0.2 ± 0.8 |  |


C=C(C)[C@H](CP)[C@H](N)O

| product | reaction energy (kcal/mol) | barrier (kcal/mol) | kind |
|---|---|---|---|
| CC(C)=CCP.NC=O | -2.1 ± 0.6 | 39.2 ± 0.6 |  |
| C=C(C)C(C=O)CP.N | 10.2 ± 0.6 | 44.1 ± 0.6 | loss of ammonia |
| C=P.CC(C)=CC(N)O | 24.3 ± 0.6 | 46.3 ± 0.6 |  |
| C[C@@H]1CPC[C@@H]1[C@H](N)O | -20.1 ± 0.6 | 57.3 ± 0.6 |  |
| C=C(C)C(C=N)CP.O | 13.3 ± 0.6 | 59.8 ± 0.6 | loss of water |
| C[C@@H]1CO[C@@H](N)[C@H]1CP | -7.5 ± 0.6 | 82.3 ± 0.6 |  |


CC1=C(C)N(N)C=CC=N1

| product | reaction energy (kcal/mol) | barrier (kcal/mol) | kind |
|---|---|---|---|
| CC1=NC=C[C@H]2N(N)[C@@]12C | -2.4 ± 0.7 | 13.6 ± 0.8 | ring closure (ring of 3) |
| CC1=NC=CC(N)N=C1C | -31.9 ± 0.7 | 42.6 ± 2.1 | [1,5] shift of a group |
| C=C1N=CC[C@H]2N(N)[C@@]12C | 4.8 ± 0.7 | 60.7 ± 0.7 |  |


N[Si]1(C#CF)CO1

| product | reaction energy (kcal/mol) | barrier (kcal/mol) | kind |
|---|---|---|---|
| N=[Si](C#CF)CO | 36.6 ± 0.5 | 58.6 ± 0.5 |  |
| N[Si](=C=CF)C=O | 15.8 ± 0.5 | 62.5 ± 0.5 |  |
| CO[Si](=N)C#CF | 8.4 ± 0.5 | 64.0 ± 0.5 |  |
| [CH]O[SiH](N)C#CF | 38.6 ± 0.5 | 64.8 ± 0.5 |  |
| C#CF.N=[Si]1CO1 | 68.0 ± 0.5 | 77.3 ± 0.5 |  |


N=CC1(O)C=CO1

| product | reaction energy (kcal/mol) | barrier (kcal/mol) | kind |
|---|---|---|---|
| N=C/C(O)=C\C=O | -29.3 ± 0.5 | 8.6 ± 0.5 | ring opening |


CO[C@]1(C)[C@@H](C)O[C@@H]1C=O

| product | reaction energy (kcal/mol) | barrier (kcal/mol) | kind |
|---|---|---|---|
| C=C(OC)C(C)O/C=C/O | 12.1 ± 0.4 | 54.3 ± 0.4 |  |
| CO/C(C)=C(\C)O/C=C\O | 7.9 ± 0.4 | 56.2 ± 0.5 |  |
| C=C[C@@](C)(OC)[C@H](O)C=O | -3.7 ± 0.4 | 65.5 ± 0.4 |  |
| CO[C@@]1(C)/C(=C\O)O[C@@H]1C | 9.5 ± 0.4 | 72.3 ± 0.4 | [1,3] hydrogen shift |


CC1(C#N)ONCC1=O

| product | reaction energy (kcal/mol) | barrier (kcal/mol) | kind |
|---|---|---|---|
| C=C(C#N)C(=O)CNO | 8.9 ± 0.6 | 75.8 ± 0.6 |  |
| CC(O)(C#N)C(=O)C=N | -26.7 ± 0.6 | 76.0 ± 0.7 |  |
| C=C(C#N)ONCC=O | 21.0 ± 0.6 | 83.1 ± 0.7 |  |
| CC12ON(CC1=O)C2=N | 25.4 ± 0.6 | 91.9 ± 0.7 |  |


CC(=C=O)/C(N)=C/N

| product | reaction energy (kcal/mol) | barrier (kcal/mol) | kind |
|---|---|---|---|
| CC1=C(N)C(N)C1=O | -10.4 ± 0.6 | 18.9 ± 0.6 | ring closure (ring of 4) |
| C[C@]1(C=O)C(=N)[C@H]1N | 21.4 ± 0.6 | 54.2 ± 2.1 |  |
| NC/C(N)=C1\CC1=O | 24.1 ± 0.6 | 61.2 ± 0.6 |  |
| CC1=C(O)N/C1=C\N | 19.4 ± 0.6 | 70.1 ± 0.6 |  |
| CC(=C=O)C(=N)C=N.[H][H] | 27.3 ± 0.6 | 71.4 ± 0.6 | loss of hydrogen |